Calculated relative energies of isomers, kcal/mol (gas phase, electronic energies; best shapes found; ±0.5 kcal/mol)

isomer,energy
CO/C=C(C)/C(C)=P/[SiH3],0.0
C=C(P[SiH3])/C(C)=C/OC,1.4
CO/C=C(\C)C1(C)[SiH2]P1,1.9
COC1CC(P[SiH3])=C1C,8.1

isomer,energy
C/C=C(/C)C(F)Br,0.0
C=C[C@@H](C)[C@H](F)Br,2.2
C/C(=C/Br)C(C)F,2.3

isomer,energy
C/C(=C\Br)COC(=O)C=N,0.0
CC1=C(Br)C(O)(C=N)OC1,1.5
C/C(CO)=C(\Br)C(=O)C=N,12.8
C[C@@H]1CO[C@@]2(C=N)O[C@@]12Br,17.6

isomer,energy
CN1CCC(F)(CS)N1,0.0
CCN(C)/N=C(\F)CS,10.1
CCN(C)N/C(F)=C\S,20.0

isomer,energy
CC(N)N(S)C=O,0.0
CC(=N)N(S)CO,8.3
CC1NOCN1S,51.4
C=NC(C)NOS,68.2

isomer,energy
C=C(Cl)CO[SiH3],0.0
O=C(C[SiH3])CCl,5.2
O=CC(Cl)C[SiH3],11.2
OC/C(Cl)=C/[SiH3],18.9
OC/C(Cl)=C\[SiH3],20.2
[SiH3]CC1(Cl)CO1,29.5